Isomers, calculated energies in kJ/mol (electronic energies, gas phase; best shapes found; machine-learned potential, ±2 kJ/mol)

CCC(C)CC(=S)Br  0
C=C(Br)SC(C)CC  24
C=C(Br)SCCCC  29

CC(=O)C(N)(S)C=N  0
N[C@@H]1CC(=O)[C@]1(N)S  32
C/C(OC=N)=C(/N)S  38
CC(=O)[C@@]1(S)N[C@@H]1N  48
CC(=O)C(N)([S-])C=[NH2+]  59
C=C1O[C@@H](N)[C@@]1(N)S  71
C=C1O[C@@H](N)[C@@]1([NH3+])[S-]  162
C=C(O[CH-][NH3+])C(N)=S  256